Reactions found by calculation (electronic energies, gas phase; relative to separate molecules; machine-learned potential, ±3 kJ/mol)

reactant: C/N=C/B(O)[OH:1].C[P:3](C)(C)=[CH2:2]
product: C/N=C/B(O)[O:1][P:3](C)(C)(C)[CH3:2]
bonds: broken O1–H4; formed O1–P3, H4–C2
reaction energy: -104 kJ/mol
barrier: -29 kJ/mol

reactant: C=NC[OH:1].C[P:3](C)(C)=[CH2:2]
product: C=NC[O:1][P:3](C)(C)(C)[CH3:2]
bonds: broken O1–H4; formed O1–P3, H4–C2
reaction energy: -93 kJ/mol
barrier: -8 kJ/mol

reactant: C[P:4](C)(C)=[CH2:3].O[CH2:2]N=[CH2:1]
product: C[P:4](C)(C)([CH2:1]/N=[CH:2]\O)[CH3:3]
bonds: broken C2–H5; formed C1–P4, H5–C3
reaction energy: -41 kJ/mol
barrier: 104 kJ/mol

reactant: C[P:4](C)(C)=[CH2:3].FC(F)/[CH:1]=N/[CH3:2]
product: C[P:4](C)(C)([CH:1](N=[CH2:2])C(F)F)[CH3:3]
bonds: broken C2–H5; formed C1–P4, H5–C3
reaction energy: 5 kJ/mol
barrier: 78 kJ/mol

reactant: C/[N:1]=C/[CH:2](F)[F:3].C[P:5](C)(C)=[CH2:4]
product: C[N:1](/C=[CH:2]/F)[CH2:4][P:5](C)(C)(C)[F:3]
bonds: broken C2–F3; formed N1–C4, F3–P5
reaction energy: -115 kJ/mol
barrier: 144 kJ/mol

reactant: C/N=C/[CH:1](F)[F:2].C[P:4](C)(C)=[CH2:3]
product: C/N=C/[CH:1](F)[CH2:3][P:4](C)(C)(C)[F:2]
bonds: broken C1–F2; formed C1–C3, F2–P4
reaction energy: -181 kJ/mol
barrier: 205 kJ/mol